Loss of carbon dioxide: 6 computed examples (electronic energies, gas phase; products apart; closed-shell steps only; from a machine-learned potential, ±0.7 kcal/mol)

reaction energy, barrier in kcal/mol
- O=C(O)C[C@H]1N[C@@H]1B(O)O → C[C@H]1N[C@@H]1B(O)O.O=C=O: -7, 77
- C#C[C@H]1N[C@H]1C(=O)O → C#CC1CN1.O=C=O: -3, 79
- O=C(O)C[C@H]1N[C@H]1CF → C[C@H]1N[C@H]1CF.O=C=O: -6, 77
- N#C[C@H]1N[C@@H]1C(=O)O → N#CC1CN1.O=C=O: -4, 80
- O=C(O)C[C@H]1N[C@@H]1C1CCC1 → C[C@H]1N[C@@H]1C1CCC1.O=C=O: -5, 82
- O=C(O)C[C@H]1N[C@@H]1C(=O)O → C[C@H]1N[C@@H]1C(=O)O.O=C=O: -6, 77